Computed reactions, easiest found (electronic energies, gas phase; products apart)

**COCCC(=O)OC(=O)CCC(=O)O**

| product | barrier (kcal/mol) | reaction energy (kcal/mol) | kind |
|---|---|---|---|
| COCCC(=O)OC1(O)CCC(=O)O1 | 50.6 ± 0.6 | -0.8 ± 0.6 |  |
| COCCC(=O)OC1(O)CC=C(O)O1 | 58.9 ± 0.6 | 25.2 ± 0.6 |  |
| COCCC(=O)OC(=O)CC=C(O)O | 75.4 ± 0.6 | 26.8 ± 0.6 | [1,3] hydrogen shift |
| CCC(=O)OC(=O)CCOC.O=C=O | 77.6 ± 0.6 | -4.1 ± 0.6 | loss of carbon dioxide |

**CC1COCCN1CS**

| product | barrier (kcal/mol) | reaction energy (kcal/mol) | kind |
|---|---|---|---|
| CC1COCC[NH+]1C[S-] | 27.5 ± 0.6 | 17.9 ± 0.6 | [1,3] hydrogen shift |
| CC1CO[CH-]C[NH+]1CS | 77.5 ± 0.6 | 73.4 ± 0.6 | hydrogen shift |
| C=C(C)N(CS)CCO | 91.1 ± 0.6 | 8.2 ± 0.7 |  |
| CCN(CS)C(C)C=O | 96.4 ± 2.1 | 4.6 ± 0.6 |  |
| CC1[CH-][OH+]CCN1CS | 96.7 ± 0.6 | 83.8 ± 0.6 | [1,2] hydrogen shift |
| SCN1CCCOCC1 | 118.3 ± 0.7 | 7.0 ± 0.6 |  |